Calculated reactions, lowest barriers found (gas phase, electronic energies; products apart)

# CC1=C(N)OC1=N

| product | barrier (kcal/mol) | reaction energy (kcal/mol) |
|---|---|---|
| CC(=C=N)C(N)=O | 10 ± 1 | -23 ± 1 |
| CC#CN.N=C=O | 39 ± 1 | 8 ± 1 |

# [O-]Cc1ccc(C(F)(F)F)cc1

| product | barrier (kcal/mol) | reaction energy (kcal/mol) |
|---|---|---|
| OCc1[c-]cc(C(F)(F)F)cc1 | 16 ± 1 | 13 ± 1 |
| O[CH-]c1ccc(C(F)(F)F)cc1 | 45 ± 1 | 4 ± 1 |
| [CH2-]Oc1ccc(C(F)(F)F)cc1 | 47 ± 1 | 34 ± 1 |
| C=C1C=CC([O-])(C(F)(F)F)C=C1 | 102 ± 2 | 16 ± 1 |